Calculated relative energies of isomers, kcal/mol (gas phase, no zero-point energy; best shapes found)

O=C(F)C1(F)CC=CC1  0.0
O=C1[C@H]2C[C@]1(F)C[C@H]2F  25.7 ± 0.6
O[C@]1(F)[C@@H]2C=C[C@@]1(F)C2  41.2 ± 0.6
C=CC1CC(F)=C(F)O1  42.0 ± 0.6
F[C@]12C[C@@H]3O[C@@]1(F)[C@@H]3C2  49.1 ± 0.7

---

CC(=O)CN(O)C(C)=S  0.0
CC1=[N+]([O-])CC(C)(O)S1  4.7 ± 0.7
CC(=S)N(O)/C=C(/C)O  5.1 ± 0.6
CC(=S)N(O)/C=C(\C)O  10.8 ± 0.6
C=C1SC(C)(O)CN1O  11.8 ± 0.7
CC1=CN(O)C(C)(S)O1  15.8 ± 0.7

---

CB(C)NCCC(F)(F)F  0.0
CBNC(C)CC(F)(F)F  7.9 ± 0.7
C[BH-](C)/[NH+]=C\CC(F)(F)F  39.2 ± 0.7

---

CC1CCC(=O)S1  0.0
C/C=C/CC(=O)S  21.4 ± 0.5
C/C=C/CC(O)=S  23.5 ± 0.5
C/C=C/C=C(/O)S  34.2 ± 0.5
C[C@H]1O[C@]2(S)C[C@H]12  58.8 ± 0.5

---

O=C1C(=O)C(O)C(=S)C1=S  0.0
O=C1C(=O)[C@H]2O[C@@]2(S)C1=S  11.1 ± 2.1
O=C1C=[O+]C(S)=C([S-])C1=O  22.5 ± 2.1
O=C1C=[O+]C([S-])C(=S)C1=O  47.5 ± 2.1
O=C(C([O-])=C=[SH+])C1OC1=S  64.8 ± 2.1
O=C1C(=S)C2(S)OC2=C1O  75.4 ± 2.1

---

C=C=C(F)C(=N)N  0.0
C#CC(F)=C(N)N  5.5 ± 0.5
C=C1NC(N)=C1F  11.3 ± 0.5

---

CC[C@H](Cl)N(N)[C@@H](C)C(=O)S  0.0
CC[C@H](Cl)N(N)[C@@H](C)C(O)=S  4.1 ± 0.8
CC[C@H](Cl)N1N[C@](O)(S)[C@@H]1C  18.5 ± 0.8

---

C/N=C1/C=NC=C(C)C1  0.0
C=C1C=NC/C(=N/C)C1  6.2 ± 0.6
C=N[C@]12CN=C[C@@]1(C)C2  14.8 ± 0.6
C=C1C=[NH+][CH-]/C(=N/C)C1  23.4 ± 0.6
C=NC12CC(=C)CN1C2  25.2 ± 0.6

---

CCP(C)C(C)C#N  0.0
CC1C(=N)CCP1C  0.5 ± 0.6
CC1C(N)=CCP1C  1.8 ± 0.6
CCP(C)CCC#N  2.6 ± 0.6
C=PCC/C(N)=C/C  28.2 ± 0.6

---

CCC[C@@H](CC=O)[C@H](N)C#N  0.0
CCC[C@@H](C)[C@](N)(C#N)C=O  1.3 ± 0.8
CCC[C@H]1C[C@@H](O)[C@@]1(N)C#N  6.5 ± 0.8
CCCC(CC=O)C(N)=C=N  27.1 ± 0.8